Reactions found by calculation (gas phase, no zero-point energy; machine-learned potential, ±0.6 kcal/mol)

CC1(C)CC(=[NH:1])[NH:2]P1 → CC1(C)CC([NH2:1])=[N:2]P1 ([1,3] hydrogen shift): broken N2–H3; formed N1–H3; barrier 48.6 kcal/mol, ΔE 0.5 kcal/mol

CC1(C)C[C:1](=[NH:2])[NH:3]P1 → CC(C)(C[C:1]#[N:2])P[NH2:3] (rearrangement): broken C1–N3, N2–H4; formed N3–H4; barrier 73.5 kcal/mol, ΔE 5.8 kcal/mol

CC1(C)PNC(=[NH:2])[CH2:1]1 → CC1(C)PNC([NH2:2])=[CH:1]1 (rearrangement): broken C1–H3; formed N2–H3; barrier 86.0 kcal/mol, ΔE 10.0 kcal/mol

CC1(C)PN[C:2](=[NH:3])[CH2:1]1 → CC(C)(PN[C:2]#[N:3])[CH3:1] (rearrangement): broken C1–C2, N3–H4; formed C1–H4; barrier 102.0 kcal/mol, ΔE 14.7 kcal/mol

CC1(C)P[NH:3][C:2](=N)[CH2:1]1 → CC(C)(P[N:3]=[C:2]=N)[CH3:1] (rearrangement): broken C1–C2, N3–H4; formed C1–H4; barrier 106.5 kcal/mol, ΔE 16.0 kcal/mol